Lowest calculated barriers found (gas phase, no zero-point energy; relative to the pair in contact; products in contact; from a machine-learned potential, ±0.7 kcal/mol)

C=[N+]([O-])[O-].FC(F)(F)O/C=C\CCl
  C=CC(C[N+](=O)[O-])OC(F)(F)F.[Cl-]   barrier 14 kcal/mol, ΔE -26 kcal/mol
  C=[N+]([O-])O/C=C/CCl.[O-]C(F)(F)F   barrier 38 kcal/mol, ΔE -11 kcal/mol

C=[N+]([O-])[O-].CCC(=O)OC
  CCC([O-])(C[N+](=O)[O-])OC   barrier 13 kcal/mol, ΔE 5 kcal/mol
  C=[N+]([O-])OC.CCC(=O)[O-]   barrier 66 kcal/mol, ΔE -1 kcal/mol
  C=[N+]([O-])OCC.CO[C-]=O   barrier 70 kcal/mol, ΔE 51 kcal/mol